Computed reactions and their energies (gas phase, no zero-point energy; reactants and products apart; closed-shell steps only)

C[C:1]1=[CH:2]C(=O)[CH:3]=N[CH2:4]1 → C[C@@H:1]1[C@H:2]2C(=O)[C@H:3]2N=[CH:4]1 (rearrangement): broken C4-H5; formed C1-H5, C2-C3; ΔE = 140 ± 2 kJ/mol

CC1=CC(=[O:1])[CH:2]=NC1 → CC1=CC([OH:1])=[C:2]=NC1 ([1,3] hydrogen shift): broken C2-H3; formed O1-H3; ΔE = 251 ± 9 kJ/mol

O=C1C=C([CH3:1])C[N:2]=C1 → [O-]C1=CC(=[CH2:1])C[NH+:2]=C1 ([1,4] hydrogen shift): broken C1-H3; formed N2-H3; ΔE = 142 ± 2 kJ/mol

C1=NCC([CH3:1])=CC1=[O:2] → C1=NCC(=[CH2:1])C=C1[OH:2] ([1,5] hydrogen shift): broken C1-H3; formed O2-H3; ΔE = 54 ± 2 kJ/mol

CC1=[CH:1][C:2](=O)C=N[CH2:3]1 → CC(=[CH2:1])/[CH:3]=N\C=[C:2]=O (rearrangement): broken C1-C2, C3-H4; formed C1-H4; ΔE = 139 ± 2 kJ/mol

---

CCB(N)[CH:2]=[CH2:1].CCS[C:3]#C[OH:4] → CCS[C:3](=C=[O:4])[CH2:1][CH2:2]B(N)CC (addition): broken O4-H5; formed C1-C3, C2-H5; ΔE = -229 ± 4 kJ/mol

---

CN[C@H:4]([C@@H](C)N)[CH2:3][CH2:2]C=[CH2:1] → C([CH3:1])=[CH2:2].CN[C:4](C(C)N)=[CH2:3] (loss of propene): broken C2-C3, C4-H5; formed C1-H5; ΔE = 62 ± 3 kJ/mol

C[C@@H](N)[C@H](CC[CH:2]=[CH2:1])[NH:3][CH3:4] → C[C@@H](N)[C@@H]1CC[C@H:2]([CH2:1][CH3:4])[NH:3]1 (rearrangement): broken N3-C4; formed C1-C4, C2-N3; ΔE = -98 ± 3 kJ/mol

---

S=CC#CC(=[CH2:1])[OH:2] → S=CC#CC([CH3:1])=[O:2] ([1,3] hydrogen shift): broken O2-H3; formed C1-H3; ΔE = -33 ± 2 kJ/mol

C=C(O)[C:1]#[C:2][CH:3]=S → C=C(O)[C:1]1=[CH:2][C:3]1=S (rearrangement): broken C3-H4; formed C1-C3, C2-H4; ΔE = 16 ± 2 kJ/mol

OC(=[CH2:1])[C:2]#CC=[S:3] → OC1=[CH:1][C:2]1=C=C[SH:3] (rearrangement): broken C1-H4; formed C1-C2, S3-H4; ΔE = 163 ± 2 kJ/mol

C=C([OH:1])[C:2]#[C:3]C=S → C=C1[O:1]/[C:2]1=[CH:3]/C=S (rearrangement): broken O1-H4; formed O1-C2, C3-H4; ΔE = 57 ± 2 kJ/mol